[R]C=CC(=O)OC with methanethiol (addition): calculated barriers against R (gas phase, no zero-point energy; relative to separate molecules; lowest routes found)

R = methoxycarbonyl: COC(=O)/C=C/C(=O)OC.CS → COC(=O)CC(SC)C(=O)OC

barrier, reaction energy (kcal/mol)
carboxymethyl: 46 ± 1, -23 ± 1
mercapto: 45 ± 1, -20 ± 1
formyl: 47 ± 1, -23 ± 1
2-furyl: 44 ± 2, -16 ± 1
H: 47 ± 1, -23 ± 1
propargyl: 48 ± 1, -21 ± 1
dimethylphosphino: 46 ± 1, -22 ± 1
2-hydroxyethyl: 47 ± 1, -22 ± 1
4-chlorophenyl: 44 ± 1, -19 ± 1
methoxycarbonyl: 46 ± 1, -22 ± 1